Computed reactions, easiest found (electronic energies, gas phase; products apart; closed-shell steps only; ±0.8 kcal/mol)

Start: C#CC[C@@H]1O[C@](Cl)(C#N)[C@H]1O
- C#CC[C@H](Cl)[C@H](O)C(=O)C#N: barrier 58.1 kcal/mol, reaction energy -15.5 kcal/mol
- C#CC/C=C/O.N#CC(=O)Cl: barrier 61.6 kcal/mol, reaction energy 8.7 kcal/mol
- C=C=C.N#CC1(Cl)OC=C1O: barrier 69.7 kcal/mol, reaction energy 40.0 kcal/mol
- C#CCCOC(Cl)(C#N)C=O: barrier 88.5 kcal/mol, reaction energy -0.2 kcal/mol